Loss of hydrogen, calculated barrier (electronic energies, gas phase; closed-shell steps only; machine-learned potential, ±0.5 kcal/mol)

barrier in kcal/mol
[BH3-]/[O+]=C\CCC=C → BO/C=C/CC=C.[H][H]: 23.7
C[BH2-]N(C#[O+])CO → CBN1COC1=O.[H][H]: 45.6
C/C=C(\O)[SiH3] → C=CC(=O)[SiH3].[H][H]: 65.1
C/C=C(\O)[SiH3] → C/C=C1\O[SiH2]1.[H][H]: 66.7
N/C(O)=C(/N)Cl → N=C(Cl)C(N)=O.[H][H]: 69.2
N/C(S)=C(\O)CCO → N=C(S)C(=O)CCO.[H][H]: 74.1
CCC/N=N/CO → CC/C=N/N=C\O.[H][H]: 80.3
CC(C)SC(C)CS → CC(C)SC(C)C=S.[H][H]: 83.9
OCC#CSCCl → O=CC#CSCCl.[H][H]: 96.8